Loss of acetone, calculated barrier (gas phase, no zero-point energy; closed-shell steps only)

(barrier; kcal/mol)
CN(CCCO)C(C)(C)O>>CC(C)=O.CNCCCO  37.9 ± 0.7
C=C=C([SiH3])C(C)(C)O>>CC#C[SiH3].CC(C)=O  38.6 ± 0.6
CC(C)(O)OC=C(O)O>>CC(C)=O.O=CC(O)O  41.1 ± 0.4
CC(C)=C=CCOC(C)C>>C=CC=C(C)C.CC(C)=O  41.6 ± 0.4
CC(C)(O)OC=C(O)O>>CC(C)=O.OC=C(O)O  46.8 ± 0.4
C=NCC(C)(C)O>>C=NC.CC(C)=O  50.3 ± 0.5
CN/C=C(/C)C(C)OC(C)C>>C/C=C(/C)CNC.CC(C)=O  54.9 ± 0.8
C=C=C([SiH3])C(C)(C)O>>C=C=C[SiH3].CC(C)=O  78.6 ± 0.6